Computed reactions and their energies (gas phase, no zero-point energy; reactants and products apart; closed-shell steps only; from a machine-learned potential, ±0.7 kcal/mol)

{
 "reactant": "CC1(C)NP(Cl)C1(CF)N=O",
 "reactions_kcal_mol": [
  {
   "product": "CC1(C)NP(Cl)ON=C1CF",
   "reaction_energy": -41.0,
   "type": "[1,3] shift of a group"
  },
  {
   "product": "C[C-](C)[NH+]=P1(Cl)ON=C1CF",
   "reaction_energy": 0.8,
   "type": "[3,3] sigmatropic shift"
  },
  {
   "product": "CC(C)=C(CF)N=O.N=PCl",
   "reaction_energy": 18.7,
   "type": "retro-[2+2] cycloaddition"
  }
 ]
}

{
 "reactant": "CCC(C=N)(CN)N=O",
 "reactions_kcal_mol": [
  {
   "product": "C=N.CC/C(C=N)=N/O",
   "reaction_energy": 4.6
  },
  {
   "product": "C=N.CC/C(=C\\N)N=O",
   "reaction_energy": 11.9
  }
 ]
}

{
 "reactant": "OC#CC#CF",
 "reactions_kcal_mol": [
  {
   "product": "O=C=CC#CF",
   "reaction_energy": -27.6
  }
 ]
}

{
 "reactant": "O=C=C1CC[SiH2]1",
 "reactions_kcal_mol": [
  {
   "product": "C=C1[SiH2]CC1=O",
   "reaction_energy": 1.0,
   "type": "[1,3] shift of a group"
  }
 ]
}

{
 "reactant": "CCC(N)(O)C(C)(C)NC",
 "reactions_kcal_mol": [
  {
   "product": "CCC(=O)C(C)(C)NC.N",
   "reaction_energy": 6.8,
   "type": "loss of ammonia"
  },
  {
   "product": "CCC(=N)C(C)(C)NC.O",
   "reaction_energy": 13.1,
   "type": "loss of water"
  },
  {
   "product": "CCC(N)=O.CNC(C)C",
   "reaction_energy": -1.1
  },
  {
   "product": "C.CCC(N)(O)/C(C)=N/C",
   "reaction_energy": 11.9,
   "type": "loss of methane"
  }
 ]
}

{
 "reactant": "CC(=O)OS.COOC1CO1",
 "reactions_kcal_mol": [
  {
   "product": "COOC(CO)SOC(C)=O",
   "reaction_energy": -35.6
  },
  {
   "product": "COOC(COC(C)=O)OS",
   "reaction_energy": -31.5
  }
 ]
}

{
 "reactant": "C/C=C/C(/N=C/N)=N\\C",
 "reactions_kcal_mol": [
  {
   "product": "C=NC(=C\\CC)/N=C/N",
   "reaction_energy": 5.5,
   "type": "[1,5] hydrogen shift"
  },
  {
   "product": "C=N[C@]1(/N=C/N)C[C@H]1C",
   "reaction_energy": 16.1
  }
 ]
}

{
 "reactant": "C[C@@H](Br)/C(=N/CN)[C@H](C)CF",
 "reactions_kcal_mol": [
  {
   "product": "C=N.C[C@@H](Br)C(=N)[C@H](C)CF",
   "reaction_energy": 16.6
  },
  {
   "product": "C.CC(Br)C(=C\\CF)/N=C\\N",
   "reaction_energy": 6.8,
   "type": "loss of methane"
  }
 ]
}